[1,5] hydrogen shift, calculated (electronic energies, gas phase; closed-shell steps only)

(barrier, reaction energy; kcal/mol)
CC1CCN=C1C(=O)CF → CC1CC=N/C1=C(/O)CF: 89.8 ± 0.7, 4.8 ± 0.7
CC=C=C(C)/C=N/C → CC#C/C(C)=C\NC: 46.2 ± 0.6, 1.7 ± 0.6
O=C(Br)C1=NCCO1 → O/C(Br)=C1/N=CCO1: 91.6 ± 0.6, 18.5 ± 0.6
OOC1=CCC=N1 → OOC1=NC=CC1: 29.6 ± 0.5, -7.9 ± 0.5
CNCC(=N)C=C=C=O → C=[NH+]C/C(N)=C\C#C[O-]: 43.1 ± 2.1, 27.7 ± 2.1
CB(C=C=CO)C(C)C=O → C/[B-](=C/C=C\O)C(C)C#[O+]: 41.4 ± 0.7, 14.4 ± 0.7
C=C=C(C)/N=N\C → C#C/C(C)=N\NC: 30.9 ± 0.5, -12.5 ± 0.5
CC1C=C(CF)/C1=C/S → CC1CC(CF)=C1C=S: 57.0 ± 0.6, -6.2 ± 0.6
CCC/N=C\C=N\CC → CC/C=N/C=C\NCC: 32.6 ± 0.7, -5.0 ± 0.6
O=C1CC2OCN=C12 → OC1=C2N=COC2C1: 70.4 ± 0.6, 4.9 ± 0.6